Easiest reactions found, calculated (electronic energies, gas phase; reactants and products apart; closed-shell steps only; from a machine-learned potential)

reaction, reaction energy, barrier (kcal/mol)
CC/C=C(CC)\C(C)=C/O -> CCC/C(CC)=C(/C)C=O | -7 ± 1 | 27 ± 1
CC/C=C(CC)\C(C)=C/O -> CC/C=C(/CC)C(C)C=O | -3 ± 1 | 72 ± 1
CC/C=C(CC)\C(C)=C/O -> C=C/C(CC)=C(/C)C(C)O | +4 ± 1 | 79 ± 1
CC1CC=C1Br.N=C1CP1 -> CC1=C(Br)[C@H]([C@@]2(N)CP2)C1 | -35 ± 1 | 25 ± 1
CC1CC=C1Br.N=C1CP1 -> C[C@H]1C[C@H](NC2=PC2)[C@H]1Br | -31 ± 1 | 28 ± 1
CC1CC=C1Br.N=C1CP1 -> C[C@H]1C=C[C@]1(Br)[C@]1(N)CP1 | -31 ± 1 | 35 ± 1
CC1CC=C1Br.N=C1CP1 -> C[C@H]1C[C@H](NC2=CP2)[C@H]1Br | -20 ± 1 | 40 ± 1
CC1CC=C1Br.N=C1CP1 -> C[C@H]1CC[C@]1(Br)NC1=CP1 | -21 ± 1 | 42 ± 1
CCN1[SiH2]NCC1=O -> C=C.OC1=N[SiH2]NC1 | +35 ± 1 | 65 ± 1
CCN1[SiH2]NCC1=O -> CCN1[SiH2]NC=C1O | +31 ± 1 | 76 ± 1
CCN1[SiH2]NCC1=O -> CC/N=[SiH]/NCC=O | +49 ± 1 | 83 ± 1
CCN1[SiH2]NCC1=O -> C=C.O=C1CN[SiH2]N1 | +23 ± 1 | 88 ± 1
CCN1[SiH2]NCC1=O -> CCN[SiH2]NC=C=O | +38 ± 1 | 90 ± 1
CCN1[SiH2]NCC1=O -> CC[N+]1=C(O)CN[SiH-]1 | +50 ± 1 | 94 ± 1
CCN1[SiH2]NCC1=O -> C=N[SiH2]N(C=O)CC | +23 ± 1 | 111 ± 1
CCN1[SiH2]NCC1=O -> C/C=N/[SiH2]NC[C]O | +80 ± 1 | 114 ± 1
B/C(=C\C)N=C.OC1NNCO1 -> B/C(=C\C)N=C.O=CNNCO | -6 ± 1 | 19 ± 1
CC1=C(Br)N(C)O1.CNC#COC -> CN[C]/C(OC)=C1/N(C)OC1(C)Br | -32 ± 1 | 27 ± 1
CC1=C(Br)N(C)O1.CNC#COC -> CN[C]C(Br)(OC)C1=C(C)ON1C | -27 ± 1 | 44 ± 1
C=C=C(CF)N1CO1 -> C=C/C(CF)=N\C=O | -75 ± 1 | 22 ± 2
C=C=C(CF)N1CO1 -> C=C1OCN=C1CF | -80 ± 1 | 28 ± 2
C=C=C(CF)N1CO1 -> C#C/C(CF)=N\CO | -45 ± 1 | 29 ± 2
C=C=C(CF)N1CO1 -> C#CC(=C)N1CO1.F | +10 ± 1 | 68 ± 1